Hydrogen shift, calculated (gas phase, electronic energies; closed-shell steps only)

barrier, reaction energy in kJ/mol
N[C@@H]1C[C@]2(SCCl)CN(N1)S2 | N[C@@H]1C[C@]2(SCCl)[CH-]N([NH2+]1)S2 | 291 ± 3 | +283 ± 3
C[C@@H]1OC[C@H]2C[C@H]2N1C | C[C@@H]1[OH+]C[C-]2C[C@H]2N1C | 402 ± 3 | +399 ± 3
CCC1P(C)NCNP1O | CCC1P(O)[N-]C[NH2+]P1C | 234 ± 3 | +165 ± 3
C=C1CC(SC)CN1 | C=C1[CH-]C(SC)C[NH2+]1 | 329 ± 2 | +207 ± 2
C[C@@H]1CNC[C@@H](P)C1 | CC1C[NH2+]C[C-](P)C1 | 285 ± 2 | +251 ± 2
C=C1C(=S)N(CC)CC1Cl | C=C1C(=S)[NH+](CC)C[C-]1Cl | 342 ± 3 | +276 ± 9
CC1=C(Cl)CC([SiH3])NN1C | CC1=[N+](C)[N-][C@@H]([SiH3])C[C@H]1Cl | 172 ± 3 | +36 ± 3
CC1(O)CCC(=S)NC1 | CC1(O)CC=C([S-])[NH2+]C1 | 343 ± 3 | +127 ± 3
C/C(Cl)=C1/C=NCNC1=S | C/C(Cl)=C1/C=[NH+]CN=C1[S-] | 335 ± 3 | +139 ± 3
O=c1[nH][nH]nc1Cl | [O-]C1=N[NH+]=NC1Cl | 258 ± 2 | +65 ± 2